Calculated start, saddle point and product (gas phase, electronic energies; from a machine-learned potential, ±3 kJ/mol)

NC(=O)c1cccc(/C=C\C(=O)O)c1 → C=Cc1cccc(C(N)=O)c1.O=C=O (loss of carbon dioxide)

Reactant (Å):
C -0.028 -2.216 -0.613
C -0.450 -2.072 -1.930
C -0.820 -0.823 -2.406
C -0.773 0.283 -1.556
C -0.363 0.133 -0.239
C 0.040 -1.114 0.246
C 0.509 -1.353 1.611
C 1.002 -0.537 2.562
C -1.160 1.617 -2.115
N -0.699 2.699 -1.429
O -1.851 1.718 -3.112
C 1.295 0.916 2.495
O 1.436 1.578 1.503
O 1.441 1.506 3.705
H 0.257 -3.193 -0.244
H -0.490 -2.934 -2.580
H -1.156 -0.679 -3.422
H -0.366 0.980 0.424
H 0.453 -2.397 1.903
H 1.259 -1.008 3.504
H -0.858 3.595 -1.853
H 0.062 2.614 -0.779
H 1.266 0.872 4.406

Transition state (Å), 251 kJ/mol above it:
C -0.233 -2.220 -0.554
C -0.892 -1.964 -1.746
C -1.243 -0.661 -2.078
C -0.935 0.397 -1.220
C -0.253 0.149 -0.041
C 0.119 -1.163 0.303
C 0.873 -1.466 1.484
C 1.553 -0.576 2.317
C -1.375 1.776 -1.623
N -0.922 2.803 -0.867
O -2.116 1.936 -2.576
C 1.965 0.863 1.867
O 2.950 1.113 1.221
O 1.042 1.638 2.333
H 0.038 -3.233 -0.286
H -1.137 -2.777 -2.414
H -1.770 -0.435 -2.995
H -0.043 0.947 0.654
H 0.904 -2.518 1.751
H 2.167 -1.025 3.089
H -1.174 3.729 -1.161
H -0.210 2.703 -0.167
H 0.701 0.169 2.796

Product (Å), at -58 kJ/mol:
C 0.222 -2.066 -0.681
C -0.498 -1.764 -1.833
C -1.187 -0.565 -1.931
C -1.148 0.342 -0.871
C -0.451 0.023 0.288
C 0.247 -1.184 0.401
C 1.002 -1.544 1.608
C 1.004 -0.881 2.770
C -1.874 1.641 -1.031
N -1.398 2.675 -0.280
O -2.830 1.759 -1.773
C 2.506 1.410 0.228
O 3.245 0.626 -0.194
O 1.776 2.212 0.649
H 0.766 -2.999 -0.611
H -0.512 -2.467 -2.654
H -1.753 -0.306 -2.813
H -0.457 0.713 1.120
H 1.607 -2.440 1.522
H 1.601 -1.229 3.599
H -1.804 3.576 -0.459
H -0.469 2.644 0.099
H 0.412 0.009 2.931

Bond lengths, start to saddle to product (Å; atoms in order): C8–C12 1.48, 1.56, 3.74; O14–H23 0.96, 1.58, 3.45; C8–H23 2.33, 1.23, 1.08


ClC[C@@]12OC[C@@H]1O2 → O=CC1(CCl)CO1

Reactant (Å):
Cl -1.576 1.358 -1.828
C 0.109 0.838 -1.596
C 0.286 0.184 -0.281
O 0.102 0.919 0.902
C -0.194 -0.326 1.614
C 0.036 -1.108 0.331
O 1.359 -0.726 -0.117
H 0.739 1.722 -1.657
H 0.365 0.143 -2.388
H 0.503 -0.508 2.427
H -1.229 -0.320 1.947
H -0.378 -2.039 -0.021

Transition state (Å), 157 kJ/mol above it:
Cl -1.216 2.134 -1.837
C 0.074 0.976 -1.483
C -0.271 0.110 -0.342
O -0.916 0.541 0.715
C -0.148 -0.328 1.578
C 0.341 -1.161 0.104
O 1.519 -1.489 -0.199
H 0.984 1.524 -1.234
H 0.276 0.357 -2.353
H 0.735 0.188 1.928
H -0.758 -0.807 2.333
H -0.493 -1.908 0.121

Product (Å), at -87 kJ/mol:
Cl -0.638 1.382 -2.242
C 0.512 0.922 -0.960
C -0.133 -0.017 0.006
O -1.123 0.532 0.874
C 0.105 0.114 1.454
C -0.452 -1.395 -0.479
O 0.081 -1.895 -1.435
H 0.820 1.834 -0.459
H 1.358 0.444 -1.442
H 0.755 0.909 1.797
H 0.042 -0.765 2.085
H -1.202 -1.928 0.132

Changing bonds at start, saddle and product (Å; atoms numbered as listed): C3–O7 1.42, 2.40, 2.38; C5–C6 1.52, 1.76, 2.51; C3–C5 2.02, 1.97, 1.47